Calculated reaction energies (gas phase, no zero-point energy; reactants and products apart; closed-shell steps only; machine-learned potential)

reactant: CO[CH:1]1CSCO[N:2]1[Cl:3]
product: CO[C:1]1=[N:2]OCSC1.[ClH:3]
bonds: broken C1–H4, N2–Cl3; formed Cl3–H4
reaction energy: -19 ± 1 kcal/mol

reactant: COC1CS[CH2:1][O:2][N:3]1Cl
product: COC(CS[CH:1]=[O:2])[NH:3]Cl
bonds: broken C1–H4, O2–N3; formed N3–H4
reaction energy: -37 ± 1 kcal/mol

reactant: CO[CH:1]1CSCO[N:2]1[Cl:3]
product: CO[C:1]1([Cl:3])CSCO[NH:2]1
bonds: broken C1–H4, N2–Cl3; formed C1–Cl3, N2–H4
reaction energy: -25 ± 1 kcal/mol

* * *

reactant: N#CC1=C[CH2:1][C:2](=[S:3])C1
product: N#CC1=C[C@H:1]2[C@@H:2](C1)[S:3]2
bonds: broken C1–H4; formed C1–S3, C2–H4
reaction energy: 1 ± 1 kcal/mol

reactant: N#CC1=CCC(=[S:1])[CH2:2]1
product: N#CC1=CCC([SH:1])=[CH:2]1
bonds: broken C2–H3; formed S1–H3
reaction energy: -1 ± 1 kcal/mol

reactant: N#CC1=C[CH2:1]C(=[S:2])C1
product: N#CC1=C[CH:1]=C([SH:2])C1
bonds: broken C1–H3; formed S2–H3
reaction energy: -3 ± 1 kcal/mol

reactant: S=C1CC=C(C#[N:1])[CH2:2]1
product: [S-]C1=[CH:2]C(C#[NH+:1])=CC1
bonds: broken C2–H3; formed N1–H3
reaction energy: 60 ± 2 kcal/mol

* * *

reactant: C1C[CH:1]=[CH:2]C1.C[CH:3](Cl)C(Br)=[O:4]
product: C/[C:3](Cl)=C(/Br)[O:4][CH:2]1CCC[CH2:1]1
bonds: broken C3–H5; formed C1–H5, C2–O4
reaction energy: 0 ± 1 kcal/mol

reactant: C1=[CH:1]CC[CH2:2]1.CC(Cl)[C:3](Br)=[O:4]
product: C[C@@H](Cl)[C@:3](Br)([C@@H:1]1C=[CH:2]CC1)[OH:4]
bonds: broken C2–H5; formed C1–C3, H5–O4
reaction energy: -13 ± 1 kcal/mol

reactant: C1=[CH:1]CC[CH2:2]1.CC(Cl)[C:3](Br)=[O:4]
product: C[C@@H](Cl)[C@@H:3](Br)[O:4][C@@H:1]1C=[CH:2]CC1
bonds: broken C2–H5; formed C1–O4, H5–C3
reaction energy: -4 ± 1 kcal/mol

reactant: C1=C[CH2:1]CC1.CC(Cl)[C:2](=O)[Br:3]
product: C[C@@H](Cl)[C:2](=O)[C@H:1]1C=CCC1.[BrH:3]
bonds: broken C1–H4, C2–Br3; formed C1–C2, H4–Br3
reaction energy: -2 ± 1 kcal/mol

reactant: C1=CC[CH2:1]C1.CC(Cl)[C:2](Br)=[O:3]
product: C[C@@H](Cl)[C@:2](Br)([CH:1]1CC=CC1)[OH:3]
bonds: broken C1–H4; formed C1–C2, H4–O3
reaction energy: -14 ± 1 kcal/mol

* * *

reactant: CC1=C(Br)C(=[O:1])/C(=C\[OH:2])O1
product: Cc1oc(C=[O:2])c([OH:1])c1Br
bonds: broken O2–H3; formed O1–H3
reaction energy: -3 ± 1 kcal/mol

reactant: CC1=C(Br)C(=[O:1])/[C:2](=C\O)[O:3]1
product: CC(/C(Br)=C1/[O:1]/[C:2]1=C\O)=[O:3]
bonds: broken C2–O3; formed O1–C2
reaction energy: 59 ± 1 kcal/mol

reactant: O/C=C1/OC([CH3:1])=C(Br)C1=[O:2]
product: O/C=c1/oc(=[CH2:1])c(Br)c1[OH:2]
bonds: broken C1–H3; formed O2–H3
reaction energy: 19 ± 1 kcal/mol